Calculated reactions (gas phase, electronic energies; machine-learned potential, ±0.6 kcal/mol)

CCO[C:1]1([NH:2]C)C[NH:3]1 → CCO/[C:1](C[NH2:3])=[N:2]\C (rearrangement): broken C1–N3, N2–H4; formed N3–H4; barrier 36.5 kcal/mol

CCO[C:1]1(NC)N[CH2:2]1 → CCO/[C:1](NC)=[NH+]/[CH2-:2] (ring opening): broken C1–C2; barrier 48.3 kcal/mol

CC[O:1][C:2]1(NC)C[NH:3]1 → CC[OH:1].CN[C:2]1=[N:3]C1 (loss of ethanol): broken O1–C2, N3–H4; formed O1–H4; barrier 53.8 kcal/mol